Lowest calculated barriers found (gas phase, no zero-point energy; relative to separate molecules; products apart, ions in contact; closed-shell steps only)

reaction, barrier, reaction energy (kcal/mol)
C=C(Cl)CN.C=C(O)[C-]1C2O[S+]12 >> NC[C@@]1(Cl)CCC(O)=C2SO[C@H]21  24 ± 1  -38 ± 1
C=C(Cl)CN.C=C(O)[C-]1C2O[S+]12 >> NCC(Cl)CC/C([O-])=C1/C2O[S+]12  28 ± 1  -37 ± 1
C=C(Cl)CN.C=C(O)[C-]1C2O[S+]12 >> C=C(OC(C)(Cl)CN)[C-]1C2O[S+]12  44 ± 1  -18 ± 1
CC(O)(F)C#CC(=O)S >> CC(O)(F)C#CC(O)=S  31 ± 1  1 ± 1
CC(O)(F)C#CC(=O)S >> CC(=O)C#CC(=O)S.F  44 ± 1  8 ± 1
CC(O)(F)C#CC(=O)S >> C#CC(C)(O)F.O=C=S  57 ± 2  -9 ± 1
CC(O)(F)C#CC(=O)S >> CC1(F)OC1=C=C(O)S  57 ± 1  34 ± 1
CC(O)(F)C#CC(=O)S >> C=C(O)C#CC(=O)S.F  58 ± 1  16 ± 1
CC(O)(F)C#CC(=O)S >> CC(O)(F)/C=C1/SC1=O  59 ± 1  -6 ± 1
CC(O)(F)C#CC(=O)S >> C#CC(=O)S.CC(=O)F  73 ± 1  4 ± 1
CP(C)C1CSCS1 >> CP(C)/C=C/SCS  68 ± 1  18 ± 1
CP(C)C1CSCS1 >> C=C(SCS)P(C)C  70 ± 1  18 ± 1
CP(C)C1CSCS1 >> C=S.CP(C)C1CS1  71 ± 2  41 ± 1
CP(C)C1CSCS1 >> CC1CSCSP1C  73 ± 1  -9 ± 1
CP(C)C1CSCS1 >> CSC(C=S)P(C)C  75 ± 2  15 ± 1
CC(=O)CC#[N+]C(C)(C)C >> C=C(C)C.CC(=O)CC#[NH+]  33 ± 1  31 ± 1
CC(=O)CC#[N+]C(C)(C)C >> C=C=O.C=C=[NH+]C(C)(C)C  46 ± 1  38 ± 1
CC(=O)CC#[N+]C(C)(C)C >> C=C(O)CC#[N+]C(C)(C)C  76 ± 1  9 ± 1
CCOC=C=C/C=N\N >> CCO/C=C/C=C\N=N  22 ± 1  -13 ± 1
CCOC=C=C/C=N\N >> C=C.N/N=C\C=C=CO  73 ± 1  19 ± 1
C=NS[C@@](C)(N)[C@@]1(F)SN1C >> C=NS.CC(=N)C1(F)SN1C  49 ± 1  22 ± 1
C=NS[C@@](C)(N)[C@@]1(F)SN1C >> C=NS[C@@](C)(N)[C@@](F)(S)N=C  49 ± 2  -13 ± 1
C=NS[C@@](C)(N)[C@@]1(F)SN1C >> CC(=N)C1(F)SN1C.CN=S  55 ± 1  36 ± 2
C=NS[C@@](C)(N)[C@@]1(F)SN1C >> C=C(N)C1(F)SN1C.CN=S  55 ± 1  39 ± 2
C/C(=C/O)C(C)CO >> C/C=C(\C)CO.C=O  49 ± 1  25 ± 1
C/C(=C/O)C(C)CO >> C/C=C(\C)C=O.CO  68 ± 1  15 ± 1
C/C(=C/O)C(C)CO >> C.C/C(C=O)=C\CO  68 ± 1  12 ± 1
C/C(=C/O)C(C)CO >> C=C(C)/C(C)=C\O.O  69 ± 1  10 ± 1
C/C(=C/O)C(C)CO >> C[C@H](C=O)[C@@H](C)CO  69 ± 1  -6 ± 1
C/C(=C/O)C(C)CO >> C.C/C(C=O)=C/CO  71 ± 1  14 ± 1
C/C(=C/O)C(C)CO >> C[C@@H]1[C@@H](C)CO[C@@H]1O  73 ± 1  -14 ± 1
C/C(=C/O)C(C)CO >> C[C@@H]1[C@H](C)CO[C@@H]1O  73 ± 1  -12 ± 1
C/C(=C/O)C(C)CO >> C/C=C(/C)C=O.CO  75 ± 1  17 ± 1
C/C(=C/O)C(C)CO >> C=O.CC/C(C)=C\O  95 ± 1  22 ± 1
CC[C@@](Cl)(SCN=N)[C@@H](C)N >> CC[C@@](Cl)(S/C=N/N)[C@@H](C)N  62 ± 1  -4 ± 1
CC[C@@](Cl)(SCN=N)[C@@H](C)N >> CC[C@@]1(Cl)SCNNN[C@@H]1C  64 ± 1  10 ± 1
CC[C@@](Cl)(SCN=N)[C@@H](C)N >> C=NNCC.CC(N)C(=S)Cl  89 ± 2  17 ± 1
CC[C@@](Cl)(SCN=N)[C@@H](C)N >> CC=N.CCC(Cl)SCN=N  99 ± 1  17 ± 1